Lowest calculated barriers found (gas phase, electronic energies; products apart; machine-learned potential, ±0.6 kcal/mol)

reactant: C=C1NCC(C)/C1=C/N
product: CC1=C(C=N)C(C)CN1
barrier: 24.2 kcal/mol
reaction energy: -5.2 kcal/mol

reactant: C=C1NCC(C)/C1=C/N
product: CC1=NCC(C)/C1=C/N
barrier: 60.6 kcal/mol
reaction energy: -7.2 kcal/mol

reactant: C=C1NCC(C)/C1=C/N
product: C=C1NC[C@@H](C)[C@H]1C=N
barrier: 69.4 kcal/mol
reaction energy: 3.0 kcal/mol

reactant: C=C/C=C(/N=C/C)C(F)=C=O
product: C/C=N/C1=C(F)C(=O)CC=C1
barrier: 10.7 kcal/mol
reaction energy: -38.8 kcal/mol

reactant: C=C/C=C(/N=C/C)C(F)=C=O
product: C/C=N/C1=C(F)C(=O)[C@@H]2C[C@H]12
barrier: 24.5 kcal/mol
reaction energy: -26.3 kcal/mol

reactant: C=C/C=C(/N=C/C)C(F)=C=O
product: C/C=N/C1=C(F)CC=C1.[C-]#[O+]
barrier: 34.4 kcal/mol
reaction energy: -25.9 kcal/mol

reactant: C=CC(N)(O)C#CCC
product: C=CC(=O)C#CCC.N
barrier: 40.1 kcal/mol
reaction energy: 2.5 kcal/mol

reactant: C=CC(N)(O)C#CCC
product: CC=C=C1[C@@H](C)[C@@]1(N)O
barrier: 52.5 kcal/mol
reaction energy: 13.5 kcal/mol

reactant: C=CC(N)(O)C#CCC
product: C=CC(=N)C#CCC.O
barrier: 52.9 kcal/mol
reaction energy: 3.8 kcal/mol

reactant: C=CC(N)(O)C#CCC
product: C#CCC.C=CC(N)=O
barrier: 53.5 kcal/mol
reaction energy: -4.8 kcal/mol

reactant: C=CC(N)(O)C#CCC
product: C=C=C(N)C#CCC.O
barrier: 63.6 kcal/mol
reaction energy: 23.8 kcal/mol

reactant: C=CC(N)(O)C#CCC
product: C#CCC.C=CC(=N)O
barrier: 66.4 kcal/mol
reaction energy: 5.7 kcal/mol

reactant: CC1=C(F)C(N=O)C1
product: CC1(N=O)CC=C1F
barrier: 28.8 kcal/mol
reaction energy: 1.1 kcal/mol

reactant: CC1=C(F)C(N=O)C1
product: C=C(C)/C(F)=C\N=O
barrier: 29.0 kcal/mol
reaction energy: -9.0 kcal/mol

reactant: CC1=C(F)C(N=O)C1
product: CC1=C(F)/C(=N\O)C1
barrier: 62.7 kcal/mol
reaction energy: -15.2 kcal/mol